Calculated relative energies of isomers, kcal/mol (electronic energies, gas phase; best shapes found; from a machine-learned potential, ±0.5 kcal/mol)

NC(=O)CSCc1ccncc1 < O=C1CSC[C@@H]2C=CN=C[C@H]2N1 < N=C1CSC[C@@H]2C=CN=C[C@H]2O1
0.0, 25.9, 46.8

---

CC/C=C/SCS < C=CCCSCS < SCSCC1CC1
0.0, 2.2, 6.6